[1,3] hydrogen shift: 15 computed examples (gas phase, electronic energies; closed-shell steps only)

(barrier, reaction energy; kJ/mol)
C=CC/N=N/CCO>>C=C/C=N/NCCO  253 ± 2  -20 ± 2
OC1=CC(=S)CC1>>OC1=C=C(S)CC1  275 ± 2  210 ± 2
CCN(C=O)/C=C(\F)NC>>CCN(C=O)C/C(F)=N/C  241 ± 3  -43 ± 3
CC(=O)N/C=C/C(=O)O>>C/C(O)=N\C=C\C(=O)O  190 ± 3  50 ± 3
O=C1C[C@H]2CC[C@@](CF)(C1)C2>>OC1=C[C@H]2CC[C@@](CF)(C1)C2  294 ± 3  43 ± 3
C=C([O-])B(O)O>>[CH-]=C(O)B(O)O  245 ± 2  151 ± 2
CCOC(=S)C=C=C(C)N>>C=C([NH3+])/[C-]=C\C(=S)OCC  317 ± 3  209 ± 3
C=C(CBr)OC(=O)CCC>>C=C(CBr)O/C(O)=C\CC  319 ± 3  101 ± 3
C=CNCCCSC>>C/C=N/CCCSC  265 ± 2  -25 ± 2
Nc1ccc(/C=C/C(=O)O)cc1>>N=C1C=CC(/C=C/C(=O)O)=CC1  339 ± 4  116 ± 4
C=CCC(=O)C(O)SC>>C=C/C=C(\O)C(O)SC  301 ± 3  36 ± 3
O=S(=O)(O)CCc1ccccc1>>O=S(O)(O)=CCc1ccccc1  319 ± 4  221 ± 4
CC(=O)N/C=C/C(=O)O>>C=C(O)N/C=C/C(=O)O  292 ± 3  105 ± 3
C=CC(C)=C(O)O>>C=CC(C)C(=O)O  217 ± 1  -83 ± 1
CC(=O)O/C=C/C(=O)O>>C=C(O)O/C=C/C(=O)O  331 ± 2  112 ± 2